Computed barriers for different R in [R]C=C[N+](=O)[O-] with fluoride (substitution at carbon) (gas phase, electronic energies; relative to the pair in contact; lowest routes found; from a machine-learned potential)

R = 4-aminophenyl: Nc1ccc(/C=C/[N+](=O)[O-])cc1.[F-] → Nc1ccc(/C=C\F)cc1.O=N[O-]

barrier, kcal/mol
C=C[N+](=O)[O-].[F-] → C=CF.O=N[O-]: 16.6 ± 0.4
C=CC/C=C/[N+](=O)[O-].[F-] → C=CC/C=C\F.O=N[O-]: 34.6 ± 0.6
C#CC/C=C/[N+](=O)[O-].[F-] → C#CC/C=C\F.O=N[O-]: 35.9 ± 0.7
N#CC/C=C/[N+](=O)[O-].[F-] → N#CC/C=C\F.O=N[O-]: 36.8 ± 0.6
Nc1ccc(/C=C/[N+](=O)[O-])cc1.[F-] → Nc1ccc(/C=C\F)cc1.O=N[O-]: 40.5 ± 1.0
O=[N+]([O-])/C=C/CCO.[F-] → O=N[O-].OCC/C=C\F: 45.1 ± 0.6